Loss of acetaldehyde, calculated (gas phase, no zero-point energy; products apart; closed-shell steps only; from a machine-learned potential, ±0.6 kcal/mol)

(barrier, reaction energy; kcal/mol)
CC[C@H]1SC[C@@]1(C)C(C)=O | CC=O.CCC1SC=C1C | 83 | 29
C=COC(C=N)C/C(C)=N\O | CC(/C=C/C=N)=N/O.CC=O | 45 | 3
CCON/C=N/C | CC=O.CNC=N | 39 | -32
C=CC(CO)(OCC)C(C)=O | C/C=C(\CO)C(C)=O.CC=O | 47 | 0
C=COC(C)C(=O)/C(C)=C\C | C=CC(=O)/C(C)=C\C.CC=O | 45 | 5
C[C@@H](C(=S)OCO)[C@H](C)O | C/C=C(\S)OCO.CC=O | 53 | 32
C#CN(OCC)/C(=C/C)CS | C=C=N/C(=C/C)CS.CC=O | 27 | -46
CC(O)NC(=S)CCN | CC=O.NCCC(N)=S | 61 | 14
CC(O)C#C[SiH](C)C | C#C[SiH](C)C.CC=O | 79 | 16
CC(O)NC(=S)CCN | CC=O.N=C(S)CCN | 33 | 28